Calculated start, saddle point and product (gas phase, electronic energies; from a machine-learned potential, ±0.5 kcal/mol)

C/C(CBr)=C(/P)Br → Br.C=C(C)C(=P)Br (loss of hydrogen bromide)

Start (Å)
C -1.59 0.15 -0.88
C -0.20 0.00 -0.32
C 0.73 1.15 -0.52
Br 0.27 2.62 0.71
C 0.24 -1.09 0.33
P 1.91 -1.40 1.00
Br -0.91 -2.60 0.47
H -2.34 -0.08 -0.12
H -1.75 1.16 -1.23
H -1.74 -0.54 -1.71
H 1.77 0.92 -0.32
H 0.63 1.58 -1.51
H 2.08 -0.15 1.64
H 1.48 -2.05 2.17

Saddle point (Å), 32.8 kcal/mol above the start
C -1.57 0.01 -1.05
C -0.15 -0.08 -0.55
C 0.74 0.94 -0.79
Br 1.03 2.23 1.64
C 0.27 -1.12 0.30
P 1.77 -1.02 1.17
Br -0.91 -2.55 0.60
H -2.28 -0.00 -0.22
H -1.71 0.94 -1.61
H -1.81 -0.83 -1.70
H 1.80 0.82 -0.62
H 0.44 1.82 -1.33
H 1.50 0.46 1.66
H 1.46 -1.93 2.20

Product (Å), +14.8 kcal/mol from the start
C -1.56 0.19 -0.67
C -0.10 -0.16 -0.60
C 0.84 0.51 -1.27
Br 0.79 2.84 1.90
C 0.30 -1.28 0.28
P 1.53 -1.09 1.40
Br -0.71 -2.87 0.08
H -1.95 0.40 0.33
H -1.70 1.07 -1.29
H -2.14 -0.63 -1.08
H 1.88 0.22 -1.23
H 0.58 1.37 -1.87
H 1.27 1.51 1.80
H 1.53 -2.40 1.92

Changing bonds at start, saddle and product (Å; atoms numbered as listed): C3-Br4 1.96, 2.77, 3.93; P6-H13 1.41, 1.59, 2.64; Br4-H13 3.44, 1.83, 1.42